Calculated barriers (gas phase, no zero-point energy; relative to separate molecules; closed-shell steps only)

C#CCC(=O)Cl
- C#CC=C=O.Cl: barrier 205 ± 2 kJ/mol
- O=C(Cl)C1C=C1: barrier 290 ± 2 kJ/mol
- Clc1ccco1: barrier 295 ± 2 kJ/mol
- C#C/C=C(/O)Cl: barrier 295 ± 2 kJ/mol
- C=C=CC(=O)Cl: barrier 314 ± 2 kJ/mol
- ClC1C=C=CO1: barrier 336 ± 2 kJ/mol
- C#CCCl.[C-]#[O+]: barrier 350 ± 2 kJ/mol
C=CSC(C)(NSN)C(C)C
- C=C(NSN)C(C)C.C=CS: barrier 175 ± 3 kJ/mol
- C/C(=N\SN)C(C)C.C=CS: barrier 189 ± 3 kJ/mol
- C=C(NSN)C(C)C.CC=S: barrier 203 ± 3 kJ/mol
- CC(=N)C(C)C.NSCC=S: barrier 246 ± 9 kJ/mol
- CC(C)[C@]1(C)S[C@H](C)N1SN: barrier 300 ± 3 kJ/mol
CCC(=O)Cl.N
- CCC(N)(O)Cl: barrier 140 ± 2 kJ/mol
C=C(NCCS)OC
- COC1(C)NCCS1: barrier 129 ± 2 kJ/mol
- CO/C(C)=N\CCS: barrier 136 ± 2 kJ/mol
- C=C=NCCS.CO: barrier 254 ± 2 kJ/mol
- CCC(=O)NCCS: barrier 286 ± 2 kJ/mol
- C=CNC(=C)OC.S: barrier 345 ± 3 kJ/mol
CCC1=C(CO)COC1
- C=C1COCC1(O)CC: barrier 282 ± 2 kJ/mol
- C=C1COC/C1=C\C.O: barrier 283 ± 2 kJ/mol
- C=C(CO)C(C=O)CC: barrier 286 ± 8 kJ/mol
- C.C=C1COC/C1=C\O: barrier 345 ± 2 kJ/mol
F/C(Cl)=C1/N=CPN1
- F/C(Cl)=C1/[N-]CP=[NH+]1: barrier 165 ± 9 kJ/mol
- FC(Cl)c1ncp[nH]1: barrier 202 ± 2 kJ/mol
- F/C(Cl)=C1/[N-]C=P[NH2+]1: barrier 225 ± 2 kJ/mol